Ring opening, calculated (gas phase, electronic energies; closed-shell steps only; from a machine-learned potential)

reaction energy in kcal/mol
- C=C1B[C@]12O[C@H]2C → C=C=[BH-]C1=[O+]C1C: -10.1 ± 0.5
- NC1(SCCl)SC=C1O → N/C(SCCl)=C(\O)C=S: -19.5 ± 0.7
- CC1=C(O)[C@H]2[C@@H]1[Si@@H]2O → CC1=C[SiH](O)C=C1O: -46.5 ± 0.6
- [SiH3]C1=NNC2=C1OC2 → C=C1NN=C([SiH3])C1=O: -42.3 ± 0.6
- CC1OC=C1Cl → C/C=C(/Cl)C=O: -24.3 ± 0.4
- CC1(/C=C/F)CN1 → C=[NH+][C-](C)/C=C/F: 14.5 ± 0.5
- C=CC1(CC)C=N1 → [CH]/N=C(\C=C)CC: 6.1 ± 0.5
- CC(=O)C(F)N1CN1 → [CH2-]/[NH+]=N\C(F)C(C)=O: 2.5 ± 0.6
- O=CC1(Cl)CNO1 → C=[NH+]O/C(Cl)=C\[O-]: 54.9 ± 2.1
- O=C1NCC12CNC2 → C=[NH+]C([O-])=C1CNC1: 39.9 ± 0.6